Loss of ketene: 4 computed examples (gas phase, electronic energies; products apart; closed-shell steps only)

barrier, reaction energy in kcal/mol
CC(C)C(=O)OCC=O → C=C=O.CC(C)C(=O)O: 76.7 ± 0.4, 10.3 ± 0.4
C#COCNC(Cl)CO → C=C=O.C=NC(Cl)CO: 20.3 ± 0.6, -17.9 ± 0.6
O=C=CC(=O)S → C=C=O.O=C=S: 44.2 ± 0.5, -3.7 ± 0.4
C=C/C=N/C(N)(C#N)OC=C → C=C/C=N/C(N)=C=N.C=C=O: 57.5 ± 0.8, 30.7 ± 0.8